Easiest reactions found, calculated (electronic energies, gas phase; products apart; from a machine-learned potential, ±0.6 kcal/mol)

From C[C@H](F)[C@@H](P)OCS

| product | reaction energy (kcal/mol) | barrier (kcal/mol) | kind |
|---|---|---|---|
| C=S.C[C@H](F)[C@H](O)P | +17.8 | 42.1 |  |
| CC(F)C=P.OCS | +13.8 | 55.1 |  |
| C/C=C(/P)OCS.F | +12.8 | 63.8 | loss of hydrogen fluoride |
| C=CC(P)OCS.F | +15.6 | 63.8 | loss of hydrogen fluoride |
| C/C=C/OCS.FP | +6.1 | 65.4 |  |

From C=C(CO)O/C(F)=C/C

| product | reaction energy (kcal/mol) | barrier (kcal/mol) | kind |
|---|---|---|---|
| C#CCO.CCC(=O)F | +6.8 | 49.1 |  |
| C=C1COC(F)(CC)O1 | -29.2 | 52.8 |  |
| C=C=CO.CCC(=O)F | +3.8 | 54.1 |  |
| C=CO/C(F)=C/C.C=O | +21.6 | 95.4 | loss of formaldehyde |

From CCC1=C=NCCS1

| product | reaction energy (kcal/mol) | barrier (kcal/mol) | kind |
|---|---|---|---|
| C=C.CCC(=S)C#N | -6.0 | 21.0 | retro-[4+2] cycloaddition |
| C1=NCCSC12CC2 | -20.6 | 39.0 |  |
| C=NC#CCC.C=S | +35.8 | 44.0 | retro-[4+2] cycloaddition |

From CC1=C(C)C(N)CN=C1

| product | reaction energy (kcal/mol) | barrier (kcal/mol) | kind |
|---|---|---|---|
| CC1=CN=C[C@H](N)[C@@H]1C | +2.1 | 42.1 | [1,5] hydrogen shift |
| CC1=CNCC(N)=C1C | -0.5 | 47.6 | [1,5] hydrogen shift |
| C=N/C=C(C)\C(C)=C/N | +20.3 | 48.3 | ring opening |
| CC1=C(N)CN2CC12C | +14.2 | 68.9 |  |
| CC1=C(C)[C@H]2CN[C@@H]1N2 | +9.2 | 69.5 |  |
| C[C@H]1[C@@H]2N=C[C@@H](N)[C@]12C | +12.3 | 73.0 |  |
| C=NC/C(C)=C(/C)C=N | +21.6 | 73.7 |  |
| C=C1C=NCC=C1C.N | +10.0 | 77.5 | loss of ammonia |
| C/C=C(C)/C=N\CC=N | +22.2 | 107.1 |  |